Loss of hydrogen bromide, calculated (gas phase, electronic energies; closed-shell steps only; from a machine-learned potential, ±0.6 kcal/mol)

(barrier; kcal/mol)
CCC(C)SC(=O)Br → Br.CC1CCC(=O)S1: 61.8
CN1CCC1C(C)(C)Br → Br.C=C(C)C1CCN1C: 45.2
C=C(Cl)C(=C=CC)SBr → Br.C=C(Cl)C(=S)C#CC: 40.6
C[C@@H](Br)[C@H](N)Br → Br.C/C(Br)=C/N: 29.2
CCC(Cl)(Br)CN → Br.C/C=C(\Cl)CN: 47.7
C=CC1=CC(Br)(C=C)OC1 → Br.C=Cc1coc(C=C)c1: 19.4
O[C@@H]1C=C[C@@H](Br)C1 → Br.OC1=CC=CC1: 37.5
C=C(BS)C(Br)CC → Br.C=C(BS)/C=C/C: 49.5
CC(Br)(C#CS)CO → Br.CC(=C=C=S)CO: 38.8
CC(Br)(C#CS)CO → Br.C=C(C#CS)CO: 47.9
CC(C)=CCCC(C)Br → Br.C/C=C/CC=C(C)C: 52.7
C=NCC(Br)OC → Br.C=N/C=C/OC: 38.7